Isomers, calculated energies in kcal/mol (electronic energies, gas phase; best shapes found)

O=C1S[C@H](Cl)C[C@H]1O  0.0
O=C1OCCC(Cl)S1  2.6 ± 0.6
O=C1C[C@@H](Cl)S[C@@H]1O  9.5 ± 0.6
OC1(O)C=CC(Cl)S1  14.6 ± 0.6
O[C@@]12O[C@@H]1C[C@@H](Cl)S2  29.8 ± 0.6
O=C1O[C@@H]1C[C@H](S)Cl  33.8 ± 0.6

CC(O)N(C)S  0.0
CN(S)CCO  6.1 ± 0.4
COCCNS  13.3 ± 0.4

NC1(C(F)=S)C=CCC1  0.0
FC(=S)[C@@]12CCC[C@@H]1N2  5.2 ± 0.6
C/C=C\C=C(\N)C(F)=S  7.7 ± 0.6
F[C@@]1(S)N[C@@]12C=CCC2  16.6 ± 0.6
N[C@@]12CC=C[C@@H]1[C@]2(F)S  16.7 ± 0.6

NC(=S)C1=NC(F)=C(F)C1  0.0
N/C(S)=C1/C=C(F)C(F)=N1  0.4 ± 0.7
N=C(S)c1cc(F)c(F)[nH]1  2.1 ± 0.7
[NH3+]/C([S-])=C1/C=C(F)C(F)=N1  11.9 ± 0.7

CC1(CN)CCOC1=O  0.0
C=CC(C)(CN)C(=O)O  10.0 ± 0.6
C[C@@H]1C[C@@]1(CN)C(=O)O  11.7 ± 0.6
C[C@@H]1NC[C@@]1(C)C(=O)O  14.4 ± 0.6

CC[C@@H]1NC=C[C@H]1OC=N  0.0
CCC(N)C=C=CNC=O  12.5 ± 0.7
C=C1N[C@@H](CC)[C@@H]1OC=N  19.8 ± 0.7
C#C[C@@H](OC=N)[C@@H](N)CC  29.8 ± 0.7

CC1=[N+](C)[C@@H]([S-])C(=O)[C@@H]1O  0.0
C/N=C(\C)C(O)C(=O)C=S  0.4 ± 0.7
C/N=C(\C)C1OSCC1=O  2.9 ± 0.7
C/N=C(\C)[C@@H]1O[C@H](S)C1=O  10.6 ± 0.7
C/N=C(\C)C(O)C(O)=C=S  12.8 ± 0.7

C=C[Si](C)(O)N=C  0.0
C=N[Si@@]1(C)O[C@H]1C  29.7 ± 0.5
C=CO/[Si](C)=N\C  34.2 ± 0.5
C=N[Si-](C)/[O+]=C\C  68.3 ± 2.1
C=N[Si](=C)C(C)O  72.2 ± 0.5

CC1NC(=S)C=C1Cl  0.0
C/C(N)=C(/Cl)C#CS  39.9 ± 0.6
CC(N)C(Cl)=C=C=S  44.8 ± 0.6
CC1NC(S)=C=C1Cl  57.4 ± 0.6

C=C(N)C(=S)SC  0.0
CCC(=[NH2+])C(=S)[S-]  4.3 ± 0.5
CSC1=C(N)CS1  11.2 ± 0.5
CSCC(N)=C=S  21.4 ± 0.5
CSC1(S)CC1=N  32.6 ± 0.5
C=C1NC1(S)SC  39.5 ± 0.5